Calculated reactions, lowest barriers found (gas phase, electronic energies; products apart, ions in contact; closed-shell steps only; ±0.6 kcal/mol)

**CC1=C(CN)CCC1N**
→ CC1=C(CN)CC=C1.N: barrier 71.9 kcal/mol, ΔE 11.7 kcal/mol
→ CC1=CCC/C1=C\N.N: barrier 77.4 kcal/mol, ΔE 5.6 kcal/mol

---

**COS(=O)(=O)OC[B-](O)(O)OO**
→ C=O.COS(=O)[O-].OOB(O)O: barrier 49.1 kcal/mol, ΔE -8.5 kcal/mol

---

**C=NC(C)(F)C(Cl)=C=O**
→ C=N/C(C)=C(/Cl)C(=O)F: barrier 31.5 kcal/mol, ΔE -18.5 kcal/mol
→ C[C@@]1(F)N2C[C@@]1(Cl)C2=O: barrier 36.5 kcal/mol, ΔE 17.6 kcal/mol
→ C#N.C/C(F)=C(\Cl)C=O: barrier 50.4 kcal/mol, ΔE -0.6 kcal/mol
→ C#N.C/C(F)=C(/Cl)C=O: barrier 52.0 kcal/mol, ΔE 0.0 kcal/mol
→ C/C(F)=N/COC#CCl: barrier 53.2 kcal/mol, ΔE 33.3 kcal/mol
→ C/C(F)=N\COC#CCl: barrier 54.8 kcal/mol, ΔE 36.0 kcal/mol
→ C=N/C(F)=C(\Cl)C(C)=O: barrier 71.4 kcal/mol, ΔE -5.8 kcal/mol